Dissociation: 6 computed examples (gas phase, electronic energies; closed-shell steps only)

barrier in kJ/mol
CN[C@](Cl)(CN)N[C@H](C)O → CN/C(CN)=[NH+]\C(C)O.[Cl-]: 54 ± 3
COC(C)(CCCCl)SN → C/[O+]=C(/C)CCCCl.N[S-]: 248 ± 9
O=CC(Cl)C[O-] → C=O.[O-]/C=C/Cl: 50 ± 2
ClN1NO1 → N1=[NH+]O1.[Cl-]: 175 ± 8
CCCC(=C=NOC)N=O → CCCC(C#N)=[N+]=O.C[O-]: 87 ± 9
C=NOF → C=[N+]=O.[F-]: 49 ± 1